Computed reactions and their energies (gas phase, no zero-point energy; relative to the pair in contact; products in contact; machine-learned potential, ±3 kJ/mol)

From COC(=O)OCF.O=[N+]=O
→ C/[O+]=C(\O[O-])OCF.N#[O+]: ΔE = 167 kJ/mol
→ C[O+]([O-])C(=O)OCF.N#[O+]: ΔE = 216 kJ/mol
→ COC(=O)[O+](CF)ON=O: ΔE = 230 kJ/mol